Ring opening, calculated barrier and reaction energy (gas phase, electronic energies; closed-shell steps only; machine-learned potential, ±0.6 kcal/mol)

barrier, reaction energy in kcal/mol
B[C@@H]1N[C@@H]1Br | [BH2-]=C/[NH+]=C/Br | 25.3 | -0.6
N=CC(Cl)C1=CCS1 | C=CC(=S)C(Cl)C=N | 30.1 | -2.0
O=C[C@@H]1C=C[C@@]1(O)Cl | O=C/C=C/C=C(\O)Cl | 33.1 | -15.5
O=C(F)C#CN1CN1 | C=[NH+]N=C=C=C([O-])F | 35.1 | -9.2
COC1NN1 | CO/C=[NH+]/[NH-] | 41.5 | 17.0